Computed reactions, easiest found (electronic energies, gas phase; reactants and products apart; closed-shell steps only; from a machine-learned potential)

**C/C=C1\COCN1**
* C=N/C(=C/C)CO, activation energy 68 ± 1 kcal/mol, ΔE = 8 ± 1 kcal/mol


**C[C@H]1N(PCF)C[C@@]1(C)N**
* C=PN1C[C@@](C)(N)[C@H]1C.F, activation energy 56 ± 1 kcal/mol, ΔE = 3 ± 1 kcal/mol  (loss of hydrogen fluoride)
* CCC(C)(N)C/N=P/CF, activation energy 60 ± 2 kcal/mol, ΔE = -4 ± 1 kcal/mol
* C=CC(C)(N)CNPCF, activation energy 73 ± 1 kcal/mol, ΔE = -4 ± 1 kcal/mol
* CC1=CN(PCF)C1C.N, activation energy 80 ± 1 kcal/mol, ΔE = 19 ± 1 kcal/mol  (loss of ammonia)
* CCN(CC(C)=N)PCF, activation energy 90 ± 1 kcal/mol, ΔE = -4 ± 1 kcal/mol
* CC(=N)C(C)N(C)PCF, activation energy 91 ± 1 kcal/mol, ΔE = -4 ± 1 kcal/mol


**NN1CP(SF)C1=C=CF**
* NN1CP(F)C12S/C2=C\F, activation energy 23 ± 1 kcal/mol, ΔE = -33 ± 1 kcal/mol
* FC=C=C1N=CP1SF.N, activation energy 67 ± 1 kcal/mol, ΔE = -1 ± 1 kcal/mol  (loss of ammonia)


**C=CCB(C)C=O**
* C=CC[BH-](C)C#[O+], activation energy 10 ± 1 kcal/mol, ΔE = -10 ± 1 kcal/mol  ([1,2] hydrogen shift)
* C=C/C=[B-](/C)C=[OH+], activation energy 41 ± 1 kcal/mol, ΔE = 16 ± 1 kcal/mol  ([1,4] hydrogen shift)
* CC1C[B-]1(C)C#[O+], activation energy 62 ± 1 kcal/mol, ΔE = -15 ± 1 kcal/mol


**O=C(F)O/C(S)=C\F**
* FC=C=S.O=C(O)F, activation energy 32 ± 1 kcal/mol, ΔE = 20 ± 1 kcal/mol
* OC1(F)O/C(=C\F)S1, activation energy 49 ± 1 kcal/mol, ΔE = 19 ± 1 kcal/mol
* O=C(F)OC(=S)CF, activation energy 55 ± 1 kcal/mol, ΔE = -4 ± 1 kcal/mol  ([1,3] hydrogen shift)
* F/C=C(\F)S.O=C=O, activation energy 65 ± 1 kcal/mol, ΔE = -5 ± 1 kcal/mol  (loss of carbon dioxide)


**CC(CN)CNC(C)C**
* C[C-](C[NH3+])CNC(C)C, activation energy 69 ± 1 kcal/mol, ΔE = 63 ± 1 kcal/mol  ([1,3] hydrogen shift)
* C.C/C=N/CC(C)CN, activation energy 85 ± 2 kcal/mol, ΔE = 12 ± 1 kcal/mol  (loss of methane)
* CC1CNC(C)(C)C1.N, activation energy 94 ± 2 kcal/mol, ΔE = -4 ± 1 kcal/mol  (loss of ammonia)
* C=NC(C)C.CCCN, activation energy 104 ± 1 kcal/mol, ΔE = 19 ± 1 kcal/mol


**CC#CNC/C=C\C**
* C[C@H]1[C@H]2CN[C][C@@]12C, activation energy 28 ± 1 kcal/mol, ΔE = -3 ± 1 kcal/mol


**C=CCP.O/C=C1/CCN1**
* C[C@H](CP)[C@]1(C=O)CCN1, activation energy 23 ± 1 kcal/mol, ΔE = -36 ± 1 kcal/mol  (addition)
* O=CC1(CCCP)CCN1, activation energy 26 ± 1 kcal/mol, ΔE = -34 ± 1 kcal/mol  (addition)
* OC(CCCP)C1=NCC1, activation energy 32 ± 1 kcal/mol, ΔE = -32 ± 1 kcal/mol  (addition)
* OC(CCCP)C1=CCN1, activation energy 37 ± 1 kcal/mol, ΔE = -20 ± 1 kcal/mol  (addition)
* O[C@H](C/C=C/P)[C@H]1CCN1, activation energy 38 ± 1 kcal/mol, ΔE = -27 ± 1 kcal/mol  (addition)
* CC(CP)O/C=C1/CCN1, activation energy 46 ± 1 kcal/mol, ΔE = -19 ± 1 kcal/mol  (addition)


**C=C(N(C)OC)C(N)(O)CBr**
* C/N=C(/C)C(N)(O)CBr.C=O, activation energy 28 ± 1 kcal/mol, ΔE = -24 ± 1 kcal/mol  (loss of formaldehyde)
* C=C(C(=O)CBr)N(C)OC.N, activation energy 37 ± 1 kcal/mol, ΔE = 7 ± 1 kcal/mol  (loss of ammonia)
* C=C(C(=N)CBr)N(C)OC.O, activation energy 57 ± 1 kcal/mol, ΔE = 9 ± 1 kcal/mol  (loss of water)
* C=C(/C(N)=C/Br)N(C)OC.O, activation energy 58 ± 1 kcal/mol, ΔE = 9 ± 1 kcal/mol  (loss of water)
* C=C(C(N)=O)N(C)OC.CBr, activation energy 64 ± 1 kcal/mol, ΔE = -4 ± 1 kcal/mol  (loss of bromomethane)
* C=CN(C)OC.NC(=O)CBr, activation energy 71 ± 1 kcal/mol, ΔE = -3 ± 1 kcal/mol


**CC1=CC(F)C1.[O-]C1=CC[NH+]=C1**
* C[C@]12C[C@@H](F)[C@H]1[C@H]1NCC=C1O2, activation energy 5 ± 1 kcal/mol, ΔE = -42 ± 1 kcal/mol  ([3+2] cycloaddition)
* CC12CC(F)C1[NH+]1C=C([O-])C2C1, activation energy 12 ± 1 kcal/mol, ΔE = -20 ± 1 kcal/mol  ([4+2] cycloaddition)
* C=C1C[C@H](F)[C@@H]1[C@@H]1NCCC1=O, activation energy 13 ± 1 kcal/mol, ΔE = -48 ± 1 kcal/mol  (addition)
* C[C@H]1C[C@@H](F)[C@@H]1[C@@H]1NC=CC1=O, activation energy 16 ± 1 kcal/mol, ΔE = -63 ± 1 kcal/mol  (addition)


**CC[C@]1(O)C[C@@](C)(C=N)O1**
* CCC(=O)CC(C)(O)C=N, activation energy 41 ± 1 kcal/mol, ΔE = -14 ± 1 kcal/mol
* C=C(O)CC.CC(=O)C=N, activation energy 49 ± 1 kcal/mol, ΔE = 13 ± 1 kcal/mol  (retro-[2+2] cycloaddition)
* C=C(C)C=N.CCC(=O)O, activation energy 54 ± 1 kcal/mol, ΔE = -8 ± 1 kcal/mol  (retro-[2+2] cycloaddition)
* CC[C@]12C[C@](C)(O1)[C@H](N)O2, activation energy 59 ± 1 kcal/mol, ΔE = 1 ± 1 kcal/mol


**CC(C)(Cl)CC(S)CN**
* CC(C)=CC(S)CN.Cl, activation energy 48 ± 1 kcal/mol, ΔE = 20 ± 1 kcal/mol  (loss of hydrogen chloride)
* C=C(C)CC(S)CN.Cl, activation energy 48 ± 1 kcal/mol, ΔE = 21 ± 1 kcal/mol  (loss of hydrogen chloride)
* C=C(S)CC(C)(C)Cl.N, activation energy 62 ± 1 kcal/mol, ΔE = 13 ± 1 kcal/mol  (loss of ammonia)
* CC(C)(Cl)C/C=C/N.S, activation energy 70 ± 1 kcal/mol, ΔE = 15 ± 1 kcal/mol  (loss of hydrogen sulfide)
* CC(C)(Cl)CC=S.CN, activation energy 73 ± 1 kcal/mol, ΔE = 24 ± 1 kcal/mol  (loss of methylamine)
* CC(C)(C)Cl.NCC=S, activation energy 77 ± 1 kcal/mol, ΔE = 21 ± 1 kcal/mol
* CC(C)(Cl)/C=C/S.CN, activation energy 80 ± 2 kcal/mol, ΔE = 25 ± 1 kcal/mol  (loss of methylamine)
* CC(C)(Cl)C(S)CCN, activation energy 88 ± 1 kcal/mol, ΔE = 0 ± 1 kcal/mol